Computed reactions, easiest found (gas phase, no zero-point energy; reactants and products apart; closed-shell steps only; from a machine-learned potential)

{
  "reactant": "CS(=O)c1ccccc1",
  "reactions_ev": [
    {
      "product": "[CH2-][S+](O)c1ccccc1",
      "barrier": 2.19,
      "reaction_energy": 1.27,
      "error": 0.03,
      "type": "[1,3] hydrogen shift"
    },
    {
      "product": "C=S(=O)=C1C=CC=CC1",
      "barrier": 3.53,
      "reaction_energy": 3.12,
      "error": 0.09,
      "type": "[1,4] hydrogen shift"
    },
    {
      "product": "CSC1=CC=CC1C=O",
      "barrier": 4.83,
      "reaction_energy": 0.49,
      "error": 0.03
    },
    {
      "product": "[CH2-][S+]1OC2CC=CC=C21",
      "barrier": 5.24,
      "reaction_energy": 2.76,
      "error": 0.03
    }
  ]
}

{
  "reactant": "CSC(=N)C1(N=S)CO1",
  "reactions_ev": [
    {
      "product": "C=O.CSC(=N)C#[N+][S-]",
      "barrier": 0.91,
      "reaction_energy": -0.33,
      "error": 0.09,
      "type": "retro-[2+1] cycloaddition"
    },
    {
      "product": "CSC#N.S/N=C1\\CO1",
      "barrier": 1.33,
      "reaction_energy": 0.05,
      "error": 0.09
    },
    {
      "product": "CSC#N.S/N=C1/CO1",
      "barrier": 1.44,
      "reaction_energy": -0.02,
      "error": 0.09
    },
    {
      "product": "CSC(=N)C1=NSOC1",
      "barrier": 1.83,
      "reaction_energy": -1.67,
      "error": 0.09,
      "type": "[1,3] shift of a group"
    }
  ]
}

{
  "reactant": "N=C1C(=C=O)CNSC1(F)S",
  "reactions_ev": [
    {
      "product": "NC1=C(C#[O+])CNSC1(F)[S-]",
      "barrier": 0.49,
      "reaction_energy": 0.4,
      "error": 0.03,
      "type": "[1,4] hydrogen shift"
    },
    {
      "product": "F.N=C1C(=S)SNCC1=C=O",
      "barrier": 2.03,
      "reaction_energy": -0.03,
      "error": 0.03,
      "type": "loss of hydrogen fluoride"
    },
    {
      "product": "N=C(C(F)=S)C(=C=O)CNS",
      "barrier": 2.33,
      "reaction_energy": 0.6,
      "error": 0.04
    },
    {
      "product": "N/C(C(=C=O)CN=S)=C(/F)S",
      "barrier": 2.39,
      "reaction_energy": 1.44,
      "error": 0.09
    },
    {
      "product": "C=[NH+]SC(F)(S)C(=N)C#C[O-]",
      "barrier": 2.55,
      "reaction_energy": 2.37,
      "error": 0.03,
      "type": "ring opening"
    },
    {
      "product": "N#CC(F)(S)SNCC#CO",
      "barrier": 2.57,
      "reaction_energy": 1.79,
      "error": 0.03
    },
    {
      "product": "C=NSC(F)(S)C(N)=C=C=O",
      "barrier": 2.79,
      "reaction_energy": 0.97,
      "error": 0.04
    },
    {
      "product": "N=C1[C@@H]2CNS[C@@]1(F)SC2=O",
      "barrier": 3.18,
      "reaction_energy": -0.85,
      "error": 0.03
    }
  ]
}

{
  "reactant": "CCSN(C)C(N)CN",
  "reactions_ev": [
    {
      "product": "CC=S.CNC(N)CN",
      "barrier": 2.45,
      "reaction_energy": 0.57,
      "error": 0.03
    },
    {
      "product": "CCSNC.N=CCN",
      "barrier": 2.57,
      "reaction_energy": 0.77,
      "error": 0.03
    },
    {
      "product": "CCSNC.N/C=C\\N",
      "barrier": 2.84,
      "reaction_energy": 0.71,
      "error": 0.03
    },
    {
      "product": "CCSN(C)/C=C/N.N",
      "barrier": 3.24,
      "reaction_energy": 0.68,
      "error": 0.03,
      "type": "loss of ammonia"
    },
    {
      "product": "C=N.CCSN(C)CN",
      "barrier": 4.61,
      "reaction_energy": 1.04,
      "error": 0.03
    }
  ]
}

{
  "reactant": "CC[SiH2][C@@H]1CBC[C@H]1C",
  "reactions_ev": [
    {
      "product": "BCC([SiH2]CC)C(=C)C",
      "barrier": 1.63,
      "reaction_energy": 1.13,
      "error": 0.03
    },
    {
      "product": "B=C[C@@H](C)[C@@H](C)[SiH2]CC",
      "barrier": 2.5,
      "reaction_energy": 1.88,
      "error": 0.03
    },
    {
      "product": "C.CC[SiH2]C1C=CBC1",
      "barrier": 3.95,
      "reaction_energy": 0.51,
      "error": 0.09,
      "type": "loss of methane"
    },
    {
      "product": "C/C=C/BCC[SiH2]CC",
      "barrier": 4.0,
      "reaction_energy": 0.5,
      "error": 0.03
    },
    {
      "product": "CCCB/C=C\\[SiH2]CC",
      "barrier": 4.06,
      "reaction_energy": 0.68,
      "error": 0.03
    }
  ]
}

{
  "reactant": "CC(=O)C1(OCCl)CCC1",
  "reactions_ev": [
    {
      "product": "CC(O)=C1CCC1.O=CCl",
      "barrier": 2.5,
      "reaction_energy": 0.65,
      "error": 0.03
    },
    {
      "product": "CC(=O)C1=CCC1.OCCl",
      "barrier": 2.93,
      "reaction_energy": 0.83,
      "error": 0.03
    },
    {
      "product": "C=O.CC(=O)C1(Cl)CCC1",
      "barrier": 3.02,
      "reaction_energy": 0.56,
      "error": 0.03,
      "type": "loss of formaldehyde"
    },
    {
      "product": "CC(=O)CC1(OCCl)CC1",
      "barrier": 3.64,
      "reaction_energy": 0.15,
      "error": 0.09
    },
    {
      "product": "C=C=O.ClCOC1CCC1",
      "barrier": 4.0,
      "reaction_energy": 1.23,
      "error": 0.03,
      "type": "loss of ketene"
    }
  ]
}

{
  "reactant": "C#CC(=O)F.C=C1[C]N(Br)O1",
  "reactions_ev": [
    {
      "product": "C=C1ON(Br)C12C=C2C(=O)F",
      "barrier": 0.18,
      "reaction_energy": -2.44,
      "error": 0.04,
      "type": "[2+1] cycloaddition"
    }
  ]
}

{
  "reactant": "C#CC(F)(S)CC",
  "reactions_ev": [
    {
      "product": "C#CC(=S)CC.F",
      "barrier": 1.96,
      "reaction_energy": 0.29,
      "error": 0.02,
      "type": "loss of hydrogen fluoride"
    },
    {
      "product": "CCC(F)=C=CS",
      "barrier": 2.45,
      "reaction_energy": -0.08,
      "error": 0.02,
      "type": "[1,3] shift of a group"
    },
    {
      "product": "C#C/C(S)=C/C.F",
      "barrier": 2.48,
      "reaction_energy": 0.33,
      "error": 0.02,
      "type": "loss of hydrogen fluoride"
    },
    {
      "product": "C#C/C(S)=C\\C.F",
      "barrier": 2.53,
      "reaction_energy": 0.33,
      "error": 0.02,
      "type": "loss of hydrogen fluoride"
    },
    {
      "product": "CCC(S)=C=CF",
      "barrier": 2.6,
      "reaction_energy": 0.0,
      "error": 0.02,
      "type": "[1,3] shift of a group"
    },
    {
      "product": "C=C.C=C=C(F)S",
      "barrier": 2.65,
      "reaction_energy": 1.37,
      "error": 0.02,
      "type": "loss of ethylene"
    },
    {
      "product": "C=C1SC1(F)CC",
      "barrier": 2.7,
      "reaction_energy": -0.53,
      "error": 0.02
    },
    {
      "product": "C#CC(F)=S.CC",
      "barrier": 3.59,
      "reaction_energy": 0.77,
      "error": 0.02,
      "type": "loss of ethane"
    }
  ]
}

{
  "reactant": "O/C=C/C1=CC1=S",
  "reactions_ev": [
    {
      "product": "OC1C=C2C=C2S1",
      "barrier": 1.62,
      "reaction_energy": 1.09,
      "error": 0.02,
      "type": "ring closure (ring of 5)"
    },
    {
      "product": "O=CCC1=CC1=S",
      "barrier": 2.63,
      "reaction_energy": 0.08,
      "error": 0.02,
      "type": "[1,3] hydrogen shift"
    },
    {
      "product": "OCC=C=C=C=S",
      "barrier": 3.35,
      "reaction_energy": 0.35,
      "error": 0.02
    },
    {
      "product": "O=C/C=C1/CC1=S",
      "barrier": 3.84,
      "reaction_energy": 0.21,
      "error": 0.02,
      "type": "[1,5] hydrogen shift"
    }
  ]
}

{
  "reactant": "CCP(C)C/C=C\\N",
  "reactions_ev": [
    {
      "product": "C=CC=N.CCPC",
      "barrier": 2.37,
      "reaction_energy": 1.16,
      "error": 0.02
    },
    {
      "product": "CCP(C)/C=C\\C=N.[H][H]",
      "barrier": 3.04,
      "reaction_energy": 1.44,
      "error": 0.02,
      "type": "loss of hydrogen"
    },
    {
      "product": "CCP(C)CCC=N",
      "barrier": 3.13,
      "reaction_energy": 0.05,
      "error": 0.02,
      "type": "[1,3] hydrogen shift"
    }
  ]
}

{
  "reactant": "CC#CON(C)SN",
  "reactions_ev": [
    {
      "product": "C[N+]#S(/N)=C(/C)[C][O-]",
      "barrier": 0.16,
      "reaction_energy": -1.66,
      "error": 0.02,
      "type": "[2,3] sigmatropic shift"
    }
  ]
}

{
  "reactant": "C=C(O)PCO.N#CC(=S)CF",
  "reactions_ev": [
    {
      "product": "N=C(CC(=O)PCO)C(=S)CF",
      "barrier": 0.78,
      "reaction_energy": -1.07,
      "error": 0.04,
      "type": "addition"
    },
    {
      "product": "N=C(C/C(O)=P/CO)C(=S)CF",
      "barrier": 0.88,
      "reaction_energy": -0.91,
      "error": 0.04,
      "type": "addition"
    },
    {
      "product": "C=C(OC(=N)C(=S)CF)PCO",
      "barrier": 2.19,
      "reaction_energy": -0.37,
      "error": 0.04,
      "type": "addition"
    },
    {
      "product": "C=C(OSC(=C=N)CF)PCO",
      "barrier": 2.22,
      "reaction_energy": 0.55,
      "error": 0.04,
      "type": "addition"
    }
  ]
}